Calculated reactions, lowest barriers found (electronic energies, gas phase; reactants and products apart)

# C/N=C/C(C)(O)C#N
* CN[C@@H]1O[C@]1(C)C#N, barrier 1.73 ± 0.02 eV; energy change +0.59 ± 0.02 eV
* C/N=C/C(C)=O.[C-]#[NH+], barrier 2.71 ± 0.03 eV; energy change +1.29 ± 0.02 eV
* C=N/C=C(/C)O.[C-]#[NH+], barrier 2.80 ± 0.02 eV; energy change +1.48 ± 0.02 eV
* C=C(C#N)/C=N/C.O, barrier 3.16 ± 0.02 eV; energy change +0.58 ± 0.02 eV  (loss of water)
* C=NC.CC(=O)C#N, barrier 4.30 ± 0.02 eV; energy change +0.92 ± 0.02 eV
# C[SiH](N)/N=C/C/C=C/S
* C/[Si](N)=N\[C@@H]1C[C@@H]1CS, barrier 2.03 ± 0.03 eV; energy change +0.92 ± 0.03 eV
* C[SiH](N)/N=C/CCC=S, barrier 2.62 ± 0.03 eV; energy change -0.09 ± 0.03 eV  ([1,3] hydrogen shift)
* C[SiH](N)[N-]/C=C\CC=[SH+], barrier 2.63 ± 0.03 eV; energy change +2.30 ± 0.09 eV  ([1,2] hydrogen shift)
* C#CS.C=CN[SiH](C)N, barrier 2.67 ± 0.03 eV; energy change +1.58 ± 0.03 eV
# CC(C)[Si]1(C#CCl)CNO1
* C=[NH+][Si]([O-])(C#CCl)C(C)C, barrier 0.91 ± 0.03 eV; energy change -1.75 ± 0.03 eV
# CC(F)/N=C\Cl.Cc1csc(Br)c1
* C/C(F)=N/[C@@H](Cl)[C@@H]1SC(Br)=C[C@H]1C, barrier 1.77 ± 0.04 eV; energy change -0.51 ± 0.04 eV  (addition)
* C/C(F)=N\[C@@H](Cl)[C@@H]1SC(Br)=C[C@H]1C, barrier 1.78 ± 0.04 eV; energy change -0.31 ± 0.04 eV  (addition)
* CC1=CS[C@@H](Br)[C@@H]1[C@H](Cl)/N=C(/C)F, barrier 1.94 ± 0.04 eV; energy change -0.61 ± 0.04 eV  (addition)
* C/C(F)=N/[C@@H](Cl)[C@]1(C)C=C(Br)SC1, barrier 2.03 ± 0.04 eV; energy change -0.48 ± 0.04 eV  (addition)